Calculated reactions and barriers (gas phase, electronic energies; ±0.6 kcal/mol)

C/C(=N/[CH:1]=[O:2])C(C)[OH:3]>>CC1=N[C@@H:1]([OH:2])[O:3][C@@H]1C
broken O3-H4; formed C1-O3, O2-H4
barrier 34.9 kcal/mol, energy change -6.6 kcal/mol